Computed reactions and their energies (electronic energies, gas phase; products apart; closed-shell steps only; ±0.7 kcal/mol)

C=C(C)C(C)C#COS

| product | reaction energy (kcal/mol) | kind |
|---|---|---|
| C=C(C)C(C)C=C=[O+][S-] | 11.7 | [1,4] hydrogen shift |
| C[C@H]1C2=C(OS)C[C@@]21C | 20.9 |  |
| C[C@H]1C2=C(OS)C[C@]21C | 21.4 |  |

C[C@H]1OCC([SiH3])=C[C@]1(C)N

| product | reaction energy (kcal/mol) | kind |
|---|---|---|
| C=CC(C)(N)/C=C(/[SiH3])CO | 19.7 |  |
| C[C@H]1OC[C@H]2[SiH2][C@H]2[C@]1(C)N | 16.2 |  |
| C[C-]1OCC([SiH3])=CC1(C)[NH3+] | 73.7 | [1,3] hydrogen shift |
| C[C@H]1OC[C@@H]([SiH3])[C@@H]2N[C@]12C | 14.8 |  |

CC(CCC(F)(F)F)C(=O)N=[N+]=[N-]

| product | reaction energy (kcal/mol) | kind |
|---|---|---|
| CC(CCC(F)(F)F)c1nnno1 | 13.2 | ring closure (ring of 5) |
| CC(CCC(F)(F)F)N=C=O.N#N | -54.1 | loss of nitrogen |
| CC(=C=O)CCC(F)(F)F.[N-]=[N+]=N | 36.8 |  |
| N=NN1CC(CCC(F)(F)F)C1=O | 20.5 |  |